Easiest reactions found, calculated (electronic energies, gas phase; products apart; closed-shell steps only)

reaction, barrier, reaction energy (kJ/mol)
C=C1CC(C)=CC1=N>>C=C1C=C(C)C=C1N,391 ± 2,11 ± 2
C=C1CC(C)=CC1=N>>C=CC/C(C)=C\C#N,413 ± 2,23 ± 2
C=C1CC(C)=CC1=N>>C=C1C=C(N)C(=C)C1,418 ± 2,5 ± 2
C=C1CC(C)=CC1=N>>C=C(C)CC(=C)C#N,430 ± 2,30 ± 2
C=C1CC(C)=CC1=N>>CC1=CC(=N)C(C)=C1,437 ± 9,1 ± 2
CN(O)C(=O)C#CC#CCl>>C=NO.O=C=C=CC#CCl,241 ± 3,128 ± 3
C=C(P)N(C)C(C)N(C)S>>C[C@H]1N(C)S[C@](C)(P)N1C,168 ± 3,-68 ± 3